Calculated barriers (electronic energies, gas phase; ±0.4 kcal/mol)

CC(C)COC(=O)OCCl
  C=C(C)C.O=C(O)OCCl   Ea = 51.8 kcal/mol
  CC1COC(=O)C1.OCCl   Ea = 90.0 kcal/mol
  CC(CO)CC(=O)OCCl   Ea = 98.5 kcal/mol
  CC(C)CO[C]O.O=CCl   Ea = 98.9 kcal/mol
  C=O.CC(C)C(=O)OCCl   Ea = 115.8 kcal/mol


COC(=O)OCC(C)=O
  COC1(O)OC=C(C)O1   Ea = 50.0 kcal/mol
  C=C1COC(O)(OC)O1   Ea = 57.9 kcal/mol
  COC(=O)O/C=C(\C)O   Ea = 68.6 kcal/mol
  C=C(O)COC(=O)OC   Ea = 69.5 kcal/mol
  COCC(C)=O.O=C=O   Ea = 76.8 kcal/mol
  COC(=O)O/C=C(/C)O   Ea = 79.0 kcal/mol
  CO.O=C1COC(=O)C1   Ea = 89.6 kcal/mol
  C.COC(=O)OC=C=O   Ea = 92.3 kcal/mol
  C=C=O.COC(=O)OC   Ea = 94.3 kcal/mol


COC(=O)OCCC(=O)O
  C=CC(=O)O.COC(=O)O   Ea = 43.3 kcal/mol
  COC(=O)OCC=C(O)O   Ea = 73.5 kcal/mol
  CCOC(=O)OC.O=C=O   Ea = 75.9 kcal/mol
  COC(=O)OCC=C=O.O   Ea = 79.4 kcal/mol
  COC(=O)OCCO.[C-]#[O+]   Ea = 110.5 kcal/mol